Calculated reactions and barriers (gas phase, electronic energies; relative to the pair in contact; products in contact; from a machine-learned potential, ±0.03 eV)

CS[CH2:1]S(=O)(=O)Cl.N#[C-:2]>>CS[CH:1]=S(=O)([O-])Cl.N#[CH:2]
broken C1-H3; formed H3-C2
ΔE = -0.38 eV, barrier 0.21 eV

CSC[S:1](=O)(=O)[Cl:2].N#[C-:3]>>CSC[S:1](=O)[O-].N#[C:3][Cl:2]
broken S1-Cl2; formed Cl2-C3
ΔE = -0.14 eV, barrier 0.35 eV

N#[C-:2].O=S(=O)(Cl)CS[CH3:1]>>N#[CH:2].O=S(=O)(Cl)CS[CH2-:1]
broken C1-H3; formed H3-C2
ΔE = 0.89 eV, barrier 0.96 eV

CSC[S:1](=O)(=O)[Cl:2].N#[C-:3]>>CSC[S:1](=O)(=O)[C:3]#N.[Cl-:2]
broken S1-Cl2; formed S1-C3
ΔE = -0.24 eV, barrier 1.24 eV

CSC[S:1](=O)(Cl)=[O:2].N#[C-:3]>>CSC[S:1](=O)Cl.N#[C:3][O-:2]
broken S1-O2; formed O2-C3
ΔE = -1.21 eV, barrier 1.49 eV

N#[C-:3].O=S(=O)(Cl)C[S:1][CH3:2]>>N#[C:3][CH3:2].O=S(=O)(Cl)C[S-:1]
broken S1-C2; formed C2-C3
ΔE = -1.20 eV, barrier 2.69 eV

---

CP(C)[CH2:1]S(=O)(=O)Cl.N#[C-:2]>>CP(C)[CH:1]=S(=O)([O-])Cl.N#[CH:2]
broken C1-H3; formed H3-C2
ΔE = -0.19 eV, barrier 0.45 eV

CP(C)C[S:1](=O)(=O)[Cl:2].N#[C-:3]>>CP(C)C[S:1](=O)[O-].N#[C:3][Cl:2]
broken S1-Cl2; formed Cl2-C3
ΔE = 0.28 eV, barrier 0.63 eV

CP(C)C[S:1](=O)(=O)[Cl:2].N#[C-:3]>>CP(C)C[S:1](=O)(=O)[C:3]#N.[Cl-:2]
broken S1-Cl2; formed S1-C3
ΔE = -0.50 eV, barrier 0.69 eV

C[P:2](C)[CH2:1]S(=O)(=O)Cl.N#[C-:3]>>C[P:2](C)[C:3]#N.O=S([O-])(Cl)=[CH2:1]
broken C1-P2; formed P2-C3
ΔE = 0.00 eV, barrier 1.23 eV

CP(C)C[S:1](=O)(Cl)=[O:2].N#[C-:3]>>CP(C)C[S:1](=O)Cl.N#[C:3][O-:2]
broken S1-O2; formed O2-C3
ΔE = -0.94 eV, barrier 1.82 eV

---

N#[C-:2].O=S(=O)(Cl)[CH2:1]c1ccncc1>>N#[CH:2].O=S([O-])(Cl)=[CH:1]c1ccncc1
broken C1-H3; formed H3-C2
ΔE = -0.49 eV, barrier 0.14 eV

N#[C-:3].O=[S:1](Cl)(Cc1ccncc1)=[O:2]>>N#[C:3][O-:2].O=[S:1](Cl)Cc1ccncc1
broken S1-O2; formed O2-C3
ΔE = -1.09 eV, barrier 1.52 eV

---

N#[C-:2].O=S(=O)(Cl)[CH2:1]CF>>N#[CH:2].O=S([O-])(Cl)=[CH:1]CF
broken C1-H3; formed H3-C2
ΔE = -0.14 eV, barrier 0.26 eV

N#[C-:3].O=[S:2](=O)(Cl)[CH2:1]CF>>N#[C:3][CH2:1]CF.O=[S:2]([O-])Cl
broken C1-S2; formed C1-C3
ΔE = -2.20 eV, barrier 0.90 eV

N#[C-:4].O=S(=O)(Cl)[CH2:1][CH2:2][F:3]>>N#[C:4][CH2:2][CH:1]=S(=O)([O-])Cl.[FH:3]
broken C1-H5, C2-F3; formed C2-C4, F3-H5
ΔE = -0.86 eV, barrier 1.23 eV

N#[C-:3].O=[S:1](Cl)(CCF)=[O:2]>>N#[C:3][O-:2].O=[S:1](Cl)CCF
broken S1-O2; formed O2-C3
ΔE = -0.94 eV, barrier 1.78 eV

---

N#[C-:2].O=S(=O)(Cl)[CH3:1]>>N#[CH:2].O=S([O-])(Cl)=[CH2:1]
broken C1-H3; formed H3-C2
ΔE = -0.08 eV, barrier 0.25 eV

C[S:1](=O)(=O)[Cl:2].N#[C-:3]>>C[S:1](=O)(=O)[C:3]#N.[Cl-:2]
broken S1-Cl2; formed S1-C3
ΔE = -0.62 eV, barrier 0.39 eV

C[S:1](=O)(=O)[Cl:2].N#[C-:3]>>C[S:1](=O)[O-].N#[C:3][Cl:2]
broken S1-Cl2; formed Cl2-C3
ΔE = 0.15 eV, barrier 0.44 eV

N#[C-:3].O=[S:2](=O)(Cl)[CH3:1]>>N#[C:3][CH3:1].O=[S:2]([O-])Cl
broken C1-S2; formed C1-C3
ΔE = -2.15 eV, barrier 0.61 eV

C[S:1](=O)(Cl)=[O:2].N#[C-:3]>>C[S:1](=O)Cl.N#[C:3][O-:2]
broken S1-O2; formed O2-C3
ΔE = -1.03 eV, barrier 1.57 eV

---

N#[C-:3].O=[S:1](=O)(CS)[Cl:2]>>N#[C:3][Cl:2].O=[S:1]([O-])CS
broken S1-Cl2; formed Cl2-C3
ΔE = -0.41 eV, barrier 0.07 eV